Isomers by computed energy, kJ/mol (gas phase, no zero-point energy; best shapes found; machine-learned potential)

CC(=S)N=C=C(C)C=N < [C-]#[N+]C(=C)SN/C=C\C < C=C1N=C=C(C)CNS1 < C=C1CNSC2(C)N=C12 < CC1=C=NC2(C)SN2C1 < C=C1[N-]C=C(C)CN=[S+]1
0, 76 ± 3, 84 ± 3, 95 ± 3, 143 ± 3, 171 ± 9